Substituent effects on [R]COC(=O)OC with boron trifluoride, computed (gas phase, electronic energies; reactants and products apart; lowest routes found; from a machine-learned potential, ±0.9 kcal/mol)

R = fluoromethyl: COC(=O)OCCF.FB(F)F → COB(F)F.O=C(F)OCCF

barrier, reaction energy (kcal/mol)
R = hydroxymethyl, 38.4, 21.6
R = ethyl, 37.3, 20.8
R = fluoromethyl, 39.5, 21.6
R = H, 37.7, 21.0
R = 2-thienyl, 38.3, 21.4
R = chloromethyl, 39.3, 21.8